Calculated reaction path (gas phase, no zero-point energy; from a machine-learned potential, ±0.6 kcal/mol)

C/C(=C\Cl)COC(C)C → C=C(C)CCl.CC(C)=O (loss of acetone)

Reactant (Å):
C 2.4 0.3 -0.7
C 1.2 1.1 -0.6
C 1.1 2.3 -0.1
Cl 2.4 3.2 0.7
C -0.0 0.5 -1.3
O -0.4 -0.8 -0.8
C -0.8 -0.8 0.5
C -2.3 -0.3 0.6
C -0.7 -2.2 1.0
H 2.2 -0.7 -0.3
H 3.2 0.7 -0.1
H 2.8 0.1 -1.7
H 0.1 2.9 -0.1
H -0.9 1.2 -1.2
H 0.2 0.3 -2.4
H -0.2 -0.1 1.1
H -2.7 -0.3 1.6
H -2.4 0.7 0.2
H -2.9 -1.0 0.0
H -1.2 -2.9 0.4
H -1.0 -2.3 2.1
H 0.4 -2.5 1.0

Transition state (Å), 49.0 kcal/mol above it:
C 2.5 0.3 -1.0
C 1.1 0.9 -0.9
C 0.6 1.4 0.3
Cl 1.7 1.7 1.7
C 0.1 0.6 -1.8
O -0.7 -0.9 -0.9
C -1.0 -0.7 0.3
C -2.3 -0.2 0.7
C -0.4 -1.7 1.3
H 2.5 -0.6 -0.3
H 3.2 1.0 -0.7
H 2.7 -0.1 -2.0
H -0.2 2.1 0.3
H -0.8 1.2 -1.8
H 0.3 0.1 -2.7
H -0.2 0.3 0.7
H -2.4 0.2 1.7
H -2.6 0.7 -0.0
H -3.1 -0.9 0.5
H -1.0 -2.7 1.2
H -0.5 -1.4 2.3
H 0.6 -2.0 1.0

Product (Å), at -3.2 kcal/mol:
C 1.9 0.5 -1.8
C 1.0 1.6 -1.7
C 0.3 1.9 -0.4
Cl 1.6 2.5 0.8
C 0.6 2.3 -2.8
O -0.1 -1.4 0.5
C -0.8 -1.7 1.4
C -2.2 -1.2 1.5
C -0.4 -2.7 2.4
H 1.5 -0.4 -1.4
H 2.8 0.7 -1.2
H 2.3 0.3 -2.8
H -0.4 2.7 -0.5
H -0.1 3.1 -2.7
H 1.0 2.1 -3.8
H -0.1 1.0 0.0
H -2.3 -0.7 2.5
H -2.4 -0.4 0.8
H -2.9 -2.0 1.4
H -1.1 -3.6 2.3
H -0.4 -2.3 3.4
H 0.6 -3.1 2.2

Changing bonds at start, saddle and product (Å; atoms numbered as listed): C5–O6 1.41, 1.90, 4.98; C7–H16 1.10, 1.31, 3.10; C3–H16 2.99, 1.38, 1.09